Lowest calculated barriers found (gas phase, electronic energies; products apart; closed-shell steps only; from a machine-learned potential)

**C=CCC(C)(Cl)SC**
  C=C(Cl)SC.C=CC   activation energy 260 ± 2 kJ/mol   energy change 111 ± 2 kJ/mol
  C=CC(C)(CCl)SC   activation energy 281 ± 2 kJ/mol   energy change 13 ± 2 kJ/mol
  C=C/C=C(\C)Cl.CS   activation energy 295 ± 2 kJ/mol   energy change 81 ± 2 kJ/mol
  CS[C@@]1(Cl)C[C@H](C)C1   activation energy 409 ± 2 kJ/mol   energy change 5 ± 2 kJ/mol
  CC1(Cl)CCCCS1   activation energy 409 ± 3 kJ/mol   energy change -97 ± 2 kJ/mol
  CSC1(Cl)CCCC1   activation energy 439 ± 2 kJ/mol   energy change -66 ± 2 kJ/mol

---

**C/C=C(\O)C(=O)C(C)OC**
  CO[C@H](C)[C@]1(O)C(=O)[C@H]1C   activation energy 172 ± 2 kJ/mol   energy change 143 ± 2 kJ/mol
  CC[C@]1(O)CO[C@H](C)C1=O   activation energy 245 ± 9 kJ/mol   energy change -53 ± 2 kJ/mol
  CO[C@H](C)C1=C(O)[C@@H](C)O1   activation energy 258 ± 2 kJ/mol   energy change 145 ± 2 kJ/mol
  C/C=C(O)/C(O)=C/C.C=O   activation energy 263 ± 2 kJ/mol   energy change 98 ± 2 kJ/mol
  C/C=C(O)/C(O)=C(/C)OC   activation energy 293 ± 2 kJ/mol   energy change 65 ± 2 kJ/mol
  CCC(=O)C(=O)C(C)OC   activation energy 329 ± 2 kJ/mol   energy change -6 ± 2 kJ/mol
  C=C/C(O)=C(\O)C(C)OC   activation energy 338 ± 2 kJ/mol   energy change 64 ± 2 kJ/mol

---

**C/C(=C\O)C1CCC1=S**
  C/C(C=[OH+])=C1\CCC1[S-]   activation energy 159 ± 3 kJ/mol   energy change 144 ± 9 kJ/mol
  C[C@H]1C2=C(CC2)S[C@H]1O   activation energy 232 ± 3 kJ/mol   energy change -4 ± 3 kJ/mol